Computed reactions, easiest found (electronic energies, gas phase; reactants and products apart; machine-learned potential, ±0.04 eV)

**COC(=O)C1=CC(=O)NC1=O.Cl**

| product | barrier (eV) | reaction energy (eV) |
|---|---|---|
| CO/C(O)=C1\C(=O)NC(=O)C1Cl | 0.65 | 0.04 |
| COC(O)(Cl)C1=CC(=O)NC1=O | 0.99 | 0.24 |
| CO.O=C1C=C(C(=O)Cl)C(=O)N1 | 1.31 | 0.68 |
| COC(=O)[C@H]1C(=O)NC(=O)[C@@H]1Cl | 2.00 | -0.72 |
| COC(=O)C1(Cl)CC(=O)NC1=O | 2.11 | -0.64 |


**Cl.N=C=NCCC(=O)O**

| product | barrier (eV) | reaction energy (eV) |
|---|---|---|
| N/C(Cl)=N/CCC(=O)O | 0.45 | -0.78 |